Isomers, calculated energies in kcal/mol (gas phase, no zero-point energy; best shapes found; from a machine-learned potential)

O=C1CC(O)NS1 < NSC(=O)CC=O < C=C(O)SNC=O < O=C1CC(NS)O1 < OC1=CC(O)NS1 < O=C=CC(O)NS
0.0, 5.9 ± 0.5, 10.0 ± 0.5, 10.3 ± 0.5, 19.8 ± 0.5, 29.1 ± 0.5

C=C(C)C(C)C#N < CC1(C)CC1C#N < C=C(C)CC=C=N < C[C@]12CC(=N)[C@H]1C2 < CC1(C)CC1=C=N < CC1(C)C=C=NC1
0.0, 3.6 ± 0.5, 26.9 ± 0.5, 27.8 ± 0.5, 40.5 ± 0.5, 70.5 ± 2.1

FC1SNC(=S)P1F < FC1SN=C(S)P1F < FPC(F)SN=C=S < FC1=S=NC(S)P1F
0.0, 1.9 ± 0.6, 12.7 ± 0.6, 31.9 ± 0.6

CCCN1CSC1COC < C=[N+](CCC)C([S-])COC < CCC/[N+](=C/COC)C[S-]
0.0, 14.7 ± 0.7, 17.3 ± 0.7

C=C1S/C(=N\[C@H](C)N)O[C@@H]1C < C/C(N)=N\[C@@]12O[C@H](C)[C@]1(C)S2 < C#C[C@@H](C)O/C(S)=N/[C@H](C)N
0.0, 13.0 ± 0.8, 34.9 ± 0.8

O/C=C(\Br)C(F)Cl < OC/C(Br)=C(\F)Cl < F[C@H](Cl)[C@]1(Br)CO1
0.0, 10.3 ± 0.5, 17.9 ± 0.5